Calculated reactions (gas phase, electronic energies; reactants and products apart; closed-shell steps only; ±0.8 kcal/mol)

C=C(Cl)[C:1](O)=[O:2].CCONC[PH2:3]>>C=C(Cl)[CH:1](O)[O:2][PH:3]CNOCC
broken P3–H4; formed C1–H4, O2–P3
Ea = 63.0 kcal/mol, ΔE = -7.1 kcal/mol

C=[C:1](Cl)[C:2](=O)O.CCO[NH:3]CP>>C=[CH:1]Cl.CCO[N:3](CP)[C:2](=O)O
broken C1–C2, N3–H4; formed C1–H4, C2–N3
Ea = 66.6 kcal/mol, ΔE = -5.5 kcal/mol